[3+2] cycloaddition: 9 computed examples (electronic energies, gas phase; relative to the pair in contact)

barrier, reaction energy in kcal/mol
O=C(F)Cc1ccc([N+](=O)[O-])cc1.[N-]=[N+]=[N-] → O=C(F)C[C@]12C=CC(N([O-])[O-])=C[C@H]1N=[N+]=N2: 33.8 ± 1.1, 27.9 ± 1.1
CC(=O)F.[N-]=[N+]=[N-] → CC1(F)[N-]N=NO1: 24.5 ± 0.6, 21.2 ± 0.6
CC(=O)NCC(=O)F.[N-]=[N+]=[N-] → CC1(NCC(=O)F)N=N[N-]O1: 47.4 ± 0.8, 44.7 ± 0.8
CC(=O)F.[N-]=[N+]=[N-] → CC1(F)N=N[N-]O1: 24.5 ± 0.6, 21.2 ± 0.6
O=C(F)CC1CO1.[N-]=[N+]=[N-] → F[C@]1(C[C@H]2CO2)N=N[N-]O1: 24.9 ± 0.7, 21.6 ± 0.8
O=C(F)Cc1ccc([N+](=O)[O-])cc1.[N-]=[N+]=[N-] → O=C(F)CC1=CC=C(N([O-])[O-])[C@H]2N=[N+]=N[C@@H]12: 34.6 ± 1.1, 28.3 ± 1.1
CC(=O)NCC(=O)F.[N-]=[N+]=[N-] → CC(=O)NCC1(F)N=N[N-]O1: 28.0 ± 0.8, 25.4 ± 0.9
C=CCC(=O)F.[N-]=[N+]=[N-] → O=C(F)CC1CN=N[N-]1: 25.2 ± 0.6, -1.8 ± 0.7
C=CCC(=O)F.[N-]=[N+]=[N-] → O=C(F)CC1C[N-]N=N1: 26.2 ± 0.6, -1.9 ± 0.7